Lowest calculated barriers found (gas phase, no zero-point energy; products apart; ±0.6 kcal/mol)

product, reaction energy, barrier (kcal/mol)

Start: CSC(C)(C)SC=N
C=C(C)SC.NC=S	11	51
C=C(C)SC.N=CS	22	55
C#N.CSC(C)(C)S	10	66  (loss of hydrogen cyanide)
CC1(C)SCC(N)S1	-14	88